Computed reactions, easiest found (electronic energies, gas phase; relative to separate molecules; products apart, ions in contact; closed-shell steps only)

Reactant: N/C=C1/C=NNC1
Product: N/C=C1/[CH-][NH+]=NC1
Reaction energy: +21.0 ± 0.5 kcal/mol
Barrier: 63.6 ± 0.5 kcal/mol

Reactant: N/C=C1/C=NNC1
Product: N/C=C1/[C]NNC1
Reaction energy: +35.1 ± 0.5 kcal/mol
Barrier: 72.7 ± 0.5 kcal/mol

Reactant: N/C=C1/C=NNC1
Product: NCC1=CN=NC1
Reaction energy: +6.2 ± 0.5 kcal/mol
Barrier: 89.9 ± 0.5 kcal/mol

Reactant: N/C=C1/C=NNC1
Product: N=CC1=CNNC1
Reaction energy: +12.5 ± 0.5 kcal/mol
Barrier: 90.5 ± 0.5 kcal/mol

* * *

Reactant: C/C(=C/NO)OCS
Product: C=S.CC(=O)CNO
Reaction energy: +5.2 ± 0.6 kcal/mol
Barrier: 29.8 ± 0.6 kcal/mol

Reactant: C/C(=C/NO)OCS
Product: C/C(O)=C/NO.C=S
Reaction energy: +13.9 ± 0.6 kcal/mol
Barrier: 39.7 ± 0.6 kcal/mol

Reactant: C/C(=C/NO)OCS
Product: C/C([O-])=C/NO.C=[SH+]
Reaction energy: +41.3 ± 2.1 kcal/mol
Barrier: 44.9 ± 2.1 kcal/mol

* * *

Reactant: ClCC1NN1.[S-]C1=P23CN2[S+]13
Product: S=CSN1CP1N1NC1CCl
Reaction energy: -14.7 ± 0.8 kcal/mol
Barrier: 38.6 ± 0.8 kcal/mol

* * *

Reactant: C=C(CCCO)C(CC)CN
Product: CC[C@H](CN)[C@H]1CCCOC1
Reaction energy: -11.6 ± 0.8 kcal/mol
Barrier: 70.8 ± 0.8 kcal/mol

Reactant: C=C(CCCO)C(CC)CN
Product: CC[C@H](CN)[C@@H]1CCCOC1
Reaction energy: -10.4 ± 0.8 kcal/mol
Barrier: 71.3 ± 0.8 kcal/mol

* * *

Reactant: NC(Cl)COC(=O)O
Product: Cl.N=CCOC(=O)O
Reaction energy: +19.3 ± 0.6 kcal/mol
Barrier: 27.3 ± 0.6 kcal/mol

Reactant: NC(Cl)COC(=O)O
Product: NC(Cl)CO.O=C=O
Reaction energy: -3.2 ± 0.6 kcal/mol
Barrier: 45.0 ± 0.6 kcal/mol

Reactant: NC(Cl)COC(=O)O
Product: C=C(N)Cl.O=C(O)O
Reaction energy: +14.6 ± 0.6 kcal/mol
Barrier: 55.5 ± 0.6 kcal/mol

Reactant: NC(Cl)COC(=O)O
Product: O.O=C1NC(Cl)CO1
Reaction energy: +5.6 ± 0.6 kcal/mol
Barrier: 59.9 ± 0.6 kcal/mol

* * *

Reactant: C[C@@H](N)P(CCN)[C@H](C)N
Product: C.CC(N)P(C=N)CCN
Reaction energy: +16.1 ± 0.7 kcal/mol
Barrier: 82.6 ± 2.1 kcal/mol

Reactant: C[C@@H](N)P(CCN)[C@H](C)N
Product: C=N.C[C@@H](N)P(C)[C@H](C)N
Reaction energy: +21.5 ± 0.7 kcal/mol
Barrier: 105.0 ± 0.7 kcal/mol